Lowest calculated barriers found (gas phase, no zero-point energy; products apart)

reaction, barrier, reaction energy (eV)
C=C(C)CC1BC1 -> CC1=CBCCC1 | 0.44 ± 0.02 | -2.07 ± 0.02
C=C(C)CC1BC1 -> BC(=C)CC(=C)C | 1.69 ± 0.02 | -0.60 ± 0.02
C=C(C)CC1BC1 -> B1C=C1.C=C(C)C | 1.71 ± 0.02 | +0.29 ± 0.02
C[C@@H]1[C@H](Cl)[C@@]1(C)Br -> C/C=C\C(C)(Cl)Br | 2.18 ± 0.09 | -0.19 ± 0.02
C[C@@H]1[C@H](Cl)[C@@]1(C)Br -> Br.C=C1[C@@H](Cl)[C@H]1C | 2.74 ± 0.02 | +1.38 ± 0.02
C[C@@H]1[C@H](Cl)[C@@]1(C)Br -> C/C(Br)=C(/C)CCl | 2.93 ± 0.02 | -0.40 ± 0.02
C[C@@H]1[C@H](Cl)[C@@]1(C)Br -> CC1=CC1(C)Br.Cl | 4.05 ± 0.02 | +1.40 ± 0.02
[SiH3]C1=NCC1CP -> C=N/C([SiH3])=C/CP | 1.42 ± 0.02 | -0.18 ± 0.02
[SiH3]C1=NCC1CP -> [C-]#[N+]CC([SiH3])CP | 2.37 ± 0.02 | -0.23 ± 0.02
[SiH3]C1=NCC1CP -> [SiH2]=C1NCC1CP | 2.41 ± 0.02 | +0.87 ± 0.02
[SiH3]C1=NCC1CP -> [SiH3]N1C=C(CP)C1 | 3.22 ± 0.02 | -0.25 ± 0.02
[SiH3]C1=NCC1CP -> [SiH3][C@@]12NC[C@@H]1CP2 | 3.23 ± 0.02 | +0.08 ± 0.02
[SiH3]C1=NCC1CP -> [SiH3]PCC1C=NC1 | 3.75 ± 0.02 | -0.20 ± 0.02